Lowest calculated barriers found (gas phase, electronic energies; products apart; from a machine-learned potential)

product, reaction energy, barrier (kJ/mol)

CC1(/C(O)=C\Cl)N=COC1=S
C[C@]12N=CO[C@@]1(S)O/C2=C/Cl	+47 ± 3	205 ± 3
CC1(C(=O)CCl)N=COC1=S	-53 ± 3	241 ± 3
C[C@]12C(=O)[C@H](Cl)N1COC2=S	+15 ± 3	270 ± 9
CC1=NCOC1=S.O=C=CCl	+76 ± 3	280 ± 3